Easiest reactions found, calculated (gas phase, electronic energies; products apart; closed-shell steps only; machine-learned potential)

reaction, barrier, reaction energy (kcal/mol)
C=C(CF)C1(N)CC=N1>>C=C/N=C(/N)C(=C)CF  24.1 ± 0.6  -13.4 ± 0.6
C=C(CF)C1(N)CC=N1>>C=C/N=C(\N)C(=C)CF  38.2 ± 0.6  -16.2 ± 0.6
C=C(CF)C1(N)CC=N1>>C#N.C=C(N)C(=C)CF  46.3 ± 2.1  -1.4 ± 0.6
C=C(CF)C1(N)CC=N1>>N[C@@]12C[C@@H](C/C1=C/F)N2  63.5 ± 0.7  -4.6 ± 0.7
C=C(CF)C1(N)CC=N1>>C[C@@]1(CF)N2C=C[C@]21N  64.0 ± 0.6  24.2 ± 0.6
C=C(CF)C1(N)CC=N1>>C=C(CF)C(=N)CC=N  71.7 ± 0.6  -12.2 ± 0.7
C=C(CF)C1(N)CC=N1>>N[C@@]12C=CN1C[C@H]2CF  72.3 ± 0.6  15.8 ± 0.7
COC1C(C)=C(Cl)OCN1C>>C=NC.CO/C=C(/C)C(=O)Cl  30.2 ± 0.8  18.0 ± 0.8
COC1C(C)=C(Cl)OCN1C>>COCN(C)/C=C(/C)C(=O)Cl  59.9 ± 0.8  -3.7 ± 0.8
COC1C(C)=C(Cl)OCN1C>>C=O.CC1=C(Cl)OCN(C)C1  62.5 ± 0.8  16.4 ± 0.8
COC1C(C)=C(Cl)OCN1C>>C=NC(OC)C(C)(C)C(=O)Cl  73.1 ± 0.8  -10.9 ± 0.8
COC1C(C)=C(Cl)OCN1C>>CC1=C(Cl)OCN=C1.COC  94.0 ± 0.8  19.4 ± 0.8
COC1C(C)=C(Cl)OCN1C>>C.CC1=C(Cl)OCN(C)C1=O  94.3 ± 2.1  -17.5 ± 0.8
C/C(O)=C(\C#N)CC[SiH3]>>C=C(C#N)C(C)=O.C[SiH3]  59.8 ± 0.6  14.9 ± 0.6
C/C(O)=C(\C#N)CC[SiH3]>>CC(=O)C(C#N)CC[SiH3]  60.0 ± 0.6  -4.1 ± 0.6
C/C(O)=C(\C#N)CC[SiH3]>>C[C@@H](O)[C@]1(C#N)CC[SiH2]1  61.9 ± 0.6  0.7 ± 0.6
C/C(O)=C(\C#N)CC[SiH3]>>CC(O)C1=C=N[SiH2]CC1  63.5 ± 0.6  13.4 ± 0.6
C/C(O)=C(\C#N)CC[SiH3]>>C=C(C#N)C(C)O.C=[SiH2]  67.1 ± 0.6  51.0 ± 0.6
C/C(O)=C(\C#N)CC[SiH3]>>CC1(O)[SiH2]CCC1=C=N  73.4 ± 0.6  15.4 ± 0.6
C/C(O)=C(\C#N)CC[SiH3]>>C/C(O)=C1\C=N[SiH2]CC1  78.0 ± 0.7  -15.3 ± 0.6
C/C(O)=C(\C#N)CC[SiH3]>>C[C@@]1(O)[SiH2]CC[C@@H]1C#N  87.8 ± 0.6  -11.5 ± 0.6
C/C(O)=C(\C#N)CC[SiH3]>>C=C=C(C#N)CC[SiH3].O  88.8 ± 0.6  34.6 ± 0.6
C/C(O)=C(\C#N)CC[SiH3]>>C.N#CC(=C=O)CC[SiH3]  89.0 ± 0.7  21.2 ± 0.6
C#CCCC(N)([O-])OO>>[CH-]=C1CCC([O-])(OO)[NH2+]1  25.9 ± 0.6  23.0 ± 0.6
C=C(C)ON(O)CC>>CC(C)=O.CCN=O  24.6 ± 0.6  -17.0 ± 0.6
C=C(C)ON(O)CC>>C/C=N/O.CC(C)=O  24.6 ± 0.6  -32.8 ± 0.6
C=C(C)ON(O)CC>>C=C(C)O.CCN=O  42.7 ± 0.6  -6.0 ± 0.6
C=C(C)ON(O)CC>>C=C(C)O/N=C/C.O  55.1 ± 0.6  -23.4 ± 0.6
CCN(C)COC(=O)F>>C=O.CCN(C)C(=O)F  44.9 ± 0.6  12.7 ± 0.6
CCN(C)COC(=O)F>>CCN(C)C=O.O=CF  65.1 ± 0.7  5.8 ± 0.6
CCN(C)COC(=O)F>>C=C.CNCOC(=O)F  76.4 ± 0.6  21.8 ± 0.7
CCN(C)COC(=O)F>>CCN1COC(O)(F)C1  88.5 ± 0.6  4.8 ± 0.6
CCN(C)COC(=O)F>>CN(CO)CCC(=O)F  90.0 ± 0.6  5.4 ± 0.6
CCN(C)COC(=O)F>>C[C@@H]1N(C)CO[C@@]1(O)F  92.7 ± 0.6  4.0 ± 0.6